Isomers, calculated energies in kcal/mol (gas phase, no zero-point energy; best shapes found; ±0.6 kcal/mol)

| isomer | energy |
|---|---|
| CC1=N[C@H](C)NS[C@]1(C)O | 0.0 |
| C=C1N[C@H](C)NS[C@]1(C)O | 5.4 |
| CC(=O)/C(C)=N\C(C)NS | 11.2 |
| C/C(=N/C(C)=C(/C)O)NS | 11.8 |
| C[C@@H]1NS[C@]2(C)O[C@]2(C)N1 | 19.2 |

---

| isomer | energy |
|---|---|
| CC(=O)O/C=C(\[O-])F | 0.0 |
| CC(=O)O/C([O-])=C/F | 5.9 |
| CC1(O)O[C-]=C(F)O1 | 57.5 |

---

| isomer | energy |
|---|---|
| C[C@H]1C[SiH2][C@](C)(O)S1 | 0.0 |
| CC(=O)SC(C)C[SiH3] | 2.6 |
| CC(C[SiH3])CC(O)=S | 7.1 |
| C=C(O)SC(C)C[SiH3] | 23.6 |

---

| isomer | energy |
|---|---|
| C=C[SiH](C)C(=C)CC | 0.0 |
| CC/C=C/[Si]1(C)CC1 | 7.0 |
| C=C(CC)[Si]1(C)CC1 | 7.3 |
| CCC1=C[Si]1(C)CC | 8.3 |
| C/C=C1/C[Si]1(C)CC | 12.1 |
| C=C(CC)[Si](=C)CC | 18.6 |

---

| isomer | energy |
|---|---|
| CNC(=O)/N=C(/C=N)ON | 0.0 |
| C/N=C(O)\N=C(\C=N)ON | 18.0 |
| C=N/C(O)=N\C(C=N)ON | 28.5 |

---

| isomer | energy |
|---|---|
| C=C=NC1=PPC1 | 0.0 |
| C=C=NC1=CPP1 | 2.4 |
| C=C=NC(=P)C=P | 17.0 |